Easiest reactions found, calculated (gas phase, electronic energies; relative to separate molecules; closed-shell steps only; ±0.7 kcal/mol)

Reactions of CSC1C=CCC1.NO

| product | barrier (kcal/mol) | reaction energy (kcal/mol) | kind |
|---|---|---|---|
| CS[C@@H]1CCC[C@@H]1NO | 48.8 | -19.7 | addition |
| CS[C@@H]1CCC[C@H]1ON | 52.0 | -16.6 | addition |
| CS[C@@H]1CC[C@@H](ON)C1 | 56.4 | -16.0 | addition |
| CS[C@@H]1CC[C@@H](NO)C1 | 56.9 | -19.5 | addition |

Reactions of CC(=O)NC1C=CCC1.NO

| product | barrier (kcal/mol) | reaction energy (kcal/mol) | kind |
|---|---|---|---|
| CC(=O)N[C@@H]1CC[C@@H](NO)C1 | 49.0 | -19.4 | addition |
| CC(=O)N[C@@H]1CCC[C@H]1ON | 49.7 | -16.2 | addition |

Reactions of CN(C)C1C=CCC1.NO

| product | barrier (kcal/mol) | reaction energy (kcal/mol) | kind |
|---|---|---|---|
| CN(C)[C@@H]1CC[C@@H](ON)C1 | 55.2 | -17.6 | addition |
| CN(C)[C@@H]1CCC[C@H]1NO | 55.8 | -19.8 | addition |

Reactions of C1=C[C@@H]([C@H]2CO2)CC1.NO

| product | barrier (kcal/mol) | reaction energy (kcal/mol) | kind |
|---|---|---|---|
| NO[C@@H]1CC[C@H]([C@H]2CO2)C1 | 47.2 | -17.2 | addition |